Computed reactions, easiest found (electronic energies, gas phase; relative to separate molecules; products apart, ions in contact)

Reactant: N#[N+]CC(N)=O
Product: N#N.NCC#[O+]
Barrier: 22.6 ± 0.4 kcal/mol
Reaction energy: -14.9 ± 0.5 kcal/mol

Reactant: N#[N+]CC(N)=O
Product: N#N.[NH2+]=C1CO1
Barrier: 23.8 ± 0.4 kcal/mol
Reaction energy: -8.0 ± 0.4 kcal/mol

Reactant: N#[N+]CC(N)=O
Product: C[N+]#N.N=C=O
Barrier: 40.7 ± 0.5 kcal/mol
Reaction energy: 6.1 ± 0.4 kcal/mol

Reactant: N#[N+]CC(N)=O
Product: N#[N+]/C=C(\N)O
Barrier: 43.1 ± 0.5 kcal/mol
Reaction energy: -3.1 ± 0.4 kcal/mol

Reactant: N#[N+]CC(N)=O
Product: N#[N+]CC(=N)O
Barrier: 53.6 ± 0.4 kcal/mol
Reaction energy: 15.7 ± 0.4 kcal/mol

Reactant: C=NC1=NSC2ON12
Product: C=N/C(N=S)=N/C=O
Barrier: 13.5 ± 2.1 kcal/mol
Reaction energy: -19.6 ± 2.1 kcal/mol

Reactant: C=C(NCC)NCO
Product: C=O.CCNC(C)=N
Barrier: 32.7 ± 0.6 kcal/mol
Reaction energy: 7.6 ± 0.6 kcal/mol

Reactant: C=C(NCC)NCO
Product: C=C(N)NCC.C=O
Barrier: 44.0 ± 0.6 kcal/mol
Reaction energy: 17.5 ± 0.6 kcal/mol

Reactant: C=C(NCC)NCO
Product: C=C([N-]CO)[NH2+]CC
Barrier: 53.6 ± 0.6 kcal/mol
Reaction energy: 37.7 ± 0.6 kcal/mol

Reactant: C=C(NCC)NCO
Product: C=NC(=C)NCC.O
Barrier: 55.0 ± 0.6 kcal/mol
Reaction energy: 14.6 ± 0.6 kcal/mol

Reactant: C=C(NCC)NCO
Product: CCN/C(C)=N\CO
Barrier: 55.2 ± 0.6 kcal/mol
Reaction energy: -3.5 ± 0.6 kcal/mol

Reactant: Sc1c[nH]oss1
Product: N=CC(=[SH+])SS[O-]
Barrier: 11.5 ± 0.5 kcal/mol
Reaction energy: -8.2 ± 2.1 kcal/mol

Reactant: C#CC1C=CO1.C=CNNC=C
Product: C#C[C@H]1C[C@H](C/C=N/NC=C)O1
Barrier: 27.7 ± 0.8 kcal/mol
Reaction energy: -40.9 ± 0.8 kcal/mol

Reactant: C[C@H]1NCO[C@]12CSC2=O
Product: C=N[C@H](C)[C@]1(O)CSC1=O
Barrier: 52.1 ± 0.7 kcal/mol
Reaction energy: 6.7 ± 0.7 kcal/mol

Reactant: C[C@H]1NCO[C@]12CSC2=O
Product: C[C@H]1NCO[C@]1(C=O)C=S
Barrier: 82.2 ± 0.7 kcal/mol
Reaction energy: 18.4 ± 0.7 kcal/mol

Reactant: C[C@H]1NCO[C@]12CSC2=O
Product: C.O=C1SCC12C=NCO2
Barrier: 88.6 ± 2.1 kcal/mol
Reaction energy: 13.9 ± 0.7 kcal/mol